Isomers, calculated energies in kJ/mol (gas phase, no zero-point energy; best shapes found)

isomer,energy
C#CC(=S)NC,0
C#C/C(S)=N\C,50 ± 2
C=C=C(S)N=C,64 ± 2
CN=C=C=CS,75 ± 2

isomer,energy
CN(C)c1nccc(ON=O)n1,0
CN(C)c1nccc([N+](=O)[O-])n1,24 ± 4
C/N=c1\nccc([N+](=O)[O-])n1C,123 ± 4
CN(C)c1nccc(=[N+]=O)n1[O-],209 ± 9
CN(C)C1=NC2=[N+]([O-])OC2C=N1,246 ± 4
CN(C)C1=NC(=[N+]([O-])[O-])CC#[N+]1,297 ± 4

isomer,energy
C=C1C=C(Cl)C(=C=O)C1C,0
C=C1C(=C=O)C(Cl)=CC1C,10 ± 3
C[C@@]12C[C@@H]1C=C(Cl)C2=C=O,42 ± 3
CC1=C2C(=O)C2(Cl)C=CC1,147 ± 3
CC1=C=C(Cl)[C@@H]2C(=O)[C@@H]2C1,232 ± 3
C=C1CC1/C=C(/Cl)C#CO,293 ± 3

isomer,energy
FC(F)(F)Oc1ccnc(Cl)n1,0
O=c1ccnc(Cl)n1C(F)(F)F,44 ± 4
FC(F)(F)OC1=C=CNC(Cl)=N1,229 ± 4
FC(F)(F)OC1=C=CN=C(Cl)N1,244 ± 4

isomer,energy
C/P=C/C(N)Cl,0
CP1[C@@H](N)[C@@H]1Cl,19 ± 2
C=PC(Cl)CN,33 ± 2

isomer,energy
CC#CC(C)(C)C(C)Cl,0
CC#CC(C)(Cl)C(C)C,8 ± 3
CC1=C(Cl)C1(C)C(C)C,90 ± 3

isomer,energy
C[C@@H]1CN=C(N)[C@@H]1N,0
C[C@@H]1CNC(=N)[C@@H]1N,13 ± 2
C[C@H](CN)[C@@H](N)C#N,41 ± 2
CC1CNC(N)=C1N,51 ± 2
C=CCN/C(N)=C/N,130 ± 2
CC1C[NH2+]C([NH-])=C1N,208 ± 2

isomer,energy
C=Cc1ncccn1,0
C=CC1=NC=C[C]N1,178 ± 2
C=CN1C#[N+][CH-]C=C1,245 ± 2
C1=CN2C3=CCC1N32,424 ± 3

isomer,energy
C#CCc1nccc(C(N)=O)n1,0
C#C/C=C1/N=C(C(N)=O)C=CN1,49 ± 4
C#CCc1nccc(C(=N)O)n1,56 ± 4
NC(=O)C1=N[C@@]23CC2=C[C@@H]1C=N3,189 ± 4

isomer,energy
C=CCc1ccnc(C(=O)O)n1,0
CC1CC2=C1C=NC(C(=O)O)=N2,44 ± 4
C=C/C=C1\CC=NC(C(=O)O)=N1,96 ± 4
C=CCC1=NC(=C=O)N=CC1O,210 ± 4